Calculated relative energies of isomers, kcal/mol (electronic energies, gas phase; best shapes found; from a machine-learned potential, ±0.6 kcal/mol)

isomer,energy
CC1(CF)COC(=O)O1,0.0
CC(C=O)COC(=O)F,5.8
C/C(=C\OC(=O)F)CO,16.1
C/C(=C/OC(=O)F)CO,17.1
C=C(CO)COC(=O)F,18.3
CC1(COC(=O)F)CO1,25.4
O[C@@]1(F)C[C@@]2(CO2)CO1,30.4

---

isomer,energy
CNN/C=C\C=S,0.0
C/N=N/CCC=S,7.7
CN1NCC=CS1,8.0
C/N=N\CCC=S,15.8

---

isomer,energy
CN1CCO[C@@](C)(Cl)[C@@H]1O,0.0
C=CN(C)[C@@H](O)[C@@](C)(O)Cl,7.9
CNCCOC(C)(Cl)C=O,15.9
C=C(Cl)C(O)N(C)CCO,20.0
C[NH+]1[CH-]COC(C)(Cl)C1O,50.9
C[NH+]1C[CH-]OC(C)(Cl)C1O,70.4

---

isomer,energy
CCC(=C=S)COC,0.0
CC=C=C(S)COC,12.0
COC[C@@H]1C(=S)[C@H]1C,14.4
CCC1=C(COC)S1,24.2